Calculated barriers (gas phase, no zero-point energy; closed-shell steps only; machine-learned potential)

reactant: CC1(C)CCSC(=O)C1
product: CC(C)(C=C=O)CCS
barrier: 66.9 ± 0.7 kcal/mol

reactant: CC1(C)CCSC(=O)C1
product: CC1(C)C=C(O)SCC1
barrier: 67.8 ± 0.7 kcal/mol

reactant: CC1(C)CCSC(=O)C1
product: CC(C)(CC=O)CC=S
barrier: 72.1 ± 0.7 kcal/mol

reactant: CC1(C)CCSC(=O)C1
product: C=CC(C)(C)CC(O)=S
barrier: 73.0 ± 0.6 kcal/mol

reactant: CC1(C)CCSC(=O)C1
product: C=CC(C)(C)CC(=O)S
barrier: 75.8 ± 0.7 kcal/mol

---

reactant: CC#CC(O)(CC)CF
product: C=C.CC=C=C(O)CF
barrier: 60.6 ± 0.6 kcal/mol

reactant: CC#CC(O)(CC)CF
product: C=C=C=C(CC)CF.O
barrier: 71.8 ± 0.6 kcal/mol

reactant: CC#CC(O)(CC)CF
product: CC#C/C(=C/F)CC.O
barrier: 72.3 ± 0.6 kcal/mol

reactant: CC#CC(O)(CC)CF
product: C/C=C1/OC1(CC)CF
barrier: 76.8 ± 0.6 kcal/mol

reactant: CC#CC(O)(CC)CF
product: C#CC.CCC(=O)CF
barrier: 81.1 ± 0.6 kcal/mol

reactant: CC#CC(O)(CC)CF
product: CC.CC#CC(=O)CF
barrier: 90.5 ± 0.6 kcal/mol

reactant: CC#CC(O)(CC)CF
product: CC#CC(C)(CO)CF
barrier: 106.3 ± 0.6 kcal/mol

---

reactant: C=CC[SiH2]CC1CC1
product: C=CC[SiH2]C/C=C/C
barrier: 70.2 ± 2.1 kcal/mol

reactant: C=CC[SiH2]CC1CC1
product: C=CCC[SiH2]CC=C
barrier: 71.1 ± 2.1 kcal/mol

reactant: C=CC[SiH2]CC1CC1
product: C1C[C@H]2C[SiH2]C[C@@H]1C2
barrier: 71.3 ± 2.1 kcal/mol

reactant: C=CC[SiH2]CC1CC1
product: C=CC[Si@@H]1C[C@H]1CC
barrier: 73.2 ± 0.6 kcal/mol

reactant: C=CC[SiH2]CC1CC1
product: C=CC[SiH2]/C=C\CC
barrier: 75.7 ± 2.1 kcal/mol